Calculated reaction path (gas phase, electronic energies; machine-learned potential, ±1.5 kcal/mol)

CCC(=C=O)OC(=O)OOCl → CCC(=O)C(=O)OCl.O=C=O (loss of carbon dioxide)

Start (Å)
C 1.871 -0.088 1.072
C 0.780 0.963 0.895
C 0.041 0.800 -0.393
C -0.056 1.725 -1.330
O -0.114 2.554 -2.144
O -0.533 -0.447 -0.718
C -1.613 -0.754 0.001
O -2.139 -0.127 0.863
O -2.137 -1.975 -0.331
O -1.410 -2.630 -1.387
Cl -2.099 -2.168 -2.865
H 2.376 0.049 2.027
H 1.445 -1.091 1.062
H 2.609 -0.028 0.275
H 1.207 1.966 0.909
H 0.066 0.911 1.718

Saddle point (Å), 25.2 kcal/mol above the start
C 2.159 0.259 0.978
C 0.842 0.988 0.727
C -0.093 0.200 -0.129
C -0.394 0.623 -1.381
O -0.482 1.408 -2.246
O -0.495 -1.000 0.412
C -1.823 -1.333 0.498
O -2.306 -1.734 1.514
O -2.533 -1.223 -0.610
O -1.306 -1.046 -1.870
Cl -2.096 -0.845 -3.289
H 2.790 0.840 1.649
H 1.978 -0.711 1.434
H 2.698 0.106 0.044
H 1.020 1.951 0.250
H 0.336 1.181 1.676

Product (Å), -109.3 kcal/mol from the start
C 2.373 0.661 0.301
C 0.999 1.076 0.833
C -0.033 0.047 0.478
C -0.345 -0.045 -1.032
O -0.285 0.877 -1.786
O -0.611 -0.664 1.260
C -3.278 -1.443 0.364
O -3.269 -2.506 0.821
O -3.309 -0.379 -0.102
O -0.692 -1.320 -1.338
Cl -1.121 -1.526 -2.960
H 3.115 1.407 0.575
H 2.680 -0.295 0.719
H 2.365 0.581 -0.785
H 0.705 2.027 0.391
H 1.003 1.165 1.916

Bond lengths, start to saddle to product (Å; atoms in order): O6–C7 1.33, 1.37, 2.92; O9–O10 1.44, 1.77, 3.04; C4–O10 4.56, 1.96, 1.36